Calculated barriers (gas phase, no zero-point energy)

CO/C(Br)=C(\C)OCO

| product | barrier (kcal/mol) | kind |
|---|---|---|
| C=O.COC(Br)C(C)=O | 35.1 ± 0.6 | loss of formaldehyde |
| C=O.CO/C(Br)=C(\C)O | 47.4 ± 0.6 | loss of formaldehyde |
| CC(C)(OCO)C(=O)Br | 74.5 ± 2.1 | [1,3] shift of a group |